Isomers by computed energy, kJ/mol (gas phase, electronic energies; best shapes found; machine-learned potential)

isomer,energy
F[C@@]1(S)OCC[C@H]1S,0
F[C@@]1(S)OCC[C@@H]1S,1 ± 2
OCCC(S)C(F)=S,37 ± 2
OCC[C@@H]1S[C@]1(F)S,69 ± 2
F[C@@H]1SOCC[C@@H]1S,72 ± 2

isomer,energy
C=C1C[Si@@](F)(Br)S[C@@H](C)N1,0
C[C@@H]1N/C(=C\[Si@H](F)Br)CS1,94 ± 3
CC(=S)/N=C(/C)C[SiH](F)Br,109 ± 3
CC(=S)/N=C(\C)C[SiH](F)Br,113 ± 3
C=C(C[SiH](F)Br)NC(C)=S,116 ± 3
C=C(C[SiH](F)Br)/N=C(\C)S,145 ± 3
C=C([S-])/[NH+]=C(\C)C[SiH](F)Br,228 ± 3

isomer,energy
CC[C@@H]1C[C@H](O)CO1,0
CC[C@@H]1OC[C@H](C)O1,2 ± 1
CC[C@@H]1OC[C@@H](C)O1,4 ± 1
C/C=C/OCC(C)O,56 ± 1
CC[C@@H]1OC[C@]1(C)O,62 ± 1

isomer,energy
C/C(=[NH+]/[O-])PC(=N)F,0
CC(=N)P/C(F)=[NH+]\[O-],57 ± 3
C[C@@]12NON[C@]1(F)P2,178 ± 3